Computed reactions and their energies (electronic energies, gas phase; relative to separate molecules; from a machine-learned potential, ±0.03 eV)

product, reaction energy (eV)

From C#N.FCC1C=CCC1
N=C[C@@H]1C=CC[C@H]1CF	-0.42
N=CC1C=C(CF)CC1	-0.42
C=NC1C=C(CF)CC1	-0.12
[C-]#[N+][C@@H]1CC[C@@H](CF)C1	-0.36